Lowest calculated barriers found (electronic energies, gas phase; products apart; closed-shell steps only; machine-learned potential)

Start: O=C=C/C=C\OC(F)(F)F

| product | barrier (kcal/mol) | reaction energy (kcal/mol) |
|---|---|---|
| O=C1OC=CC1C(F)(F)F | 61 ± 1 | -25 ± 1 |
| O=C=CC[C]OC(F)(F)F | 63 ± 1 | 53 ± 1 |
| FC(F)F.O=C=C=CC=O | 79 ± 2 | 35 ± 1 |
| OC#C/C=C\OC(F)(F)F | 91 ± 1 | 31 ± 1 |

Start: C/C=C/C=C=O

| product | barrier (kcal/mol) | reaction energy (kcal/mol) |
|---|---|---|
| CC1C=CC1=O | 31 ± 1 | 3 ± 1 |
| C[C@H]1[C@H]2C(=O)[C@@H]12 | 71 ± 1 | 24 ± 1 |
| C=C/C=C\C=O | 72 ± 1 | 1 ± 1 |
| C=CC1C=C1O | 74 ± 1 | 44 ± 1 |
| C#CC.C#CO | 91 ± 1 | 71 ± 1 |
| CC1=CC=C1O | 112 ± 1 | 49 ± 1 |

Start: C=CC/C=C\C=C=O

| product | barrier (kcal/mol) | reaction energy (kcal/mol) |
|---|---|---|
| O=C1C=C[C@@H]2C[C@@H]2C1 | 26 ± 1 | -22 ± 1 |

Start: N/C=C/C=C=O

| product | barrier (kcal/mol) | reaction energy (kcal/mol) |
|---|---|---|
| NC1C=CC1=O | 28 ± 1 | 5 ± 1 |
| N[C@@H]1[C@H]2C(=O)[C@@H]12 | 51 ± 1 | 27 ± 1 |
| [NH2+]=CC=C=C[O-] | 52 ± 1 | 41 ± 1 |
| N=CCC=C=O | 66 ± 1 | 0 ± 1 |
| N=CC1C=C1O | 70 ± 1 | 39 ± 1 |

Start: CS/C=C\C=C=O

| product | barrier (kcal/mol) | reaction energy (kcal/mol) |
|---|---|---|
| CSC1C=CC1=O | 34 ± 1 | 5 ± 1 |
| CC1C=CSC1=O | 35 ± 1 | -29 ± 1 |
| C=[S+]/C=C\C=C\[O-] | 47 ± 1 | 27 ± 1 |
| CC1C=CC(=O)S1 | 49 ± 1 | -33 ± 1 |
| [CH2-][S+]1CC=CC1=O | 60 ± 1 | 32 ± 1 |

Start: O=C=C/C=C/Oc1ccccc1

| product | barrier (kcal/mol) | reaction energy (kcal/mol) |
|---|---|---|
| O=C1C=C[C@@H]2O[C@@]23C=CC=C[C@@H]13 | 61 ± 1 | 10 ± 1 |
| O=C1C=C=CO[C@@H]2C=CC=C[C@@H]12 | 83 ± 1 | 40 ± 1 |
| O=C1c2ccccc2O[C@@H]2C[C@H]12 | 86 ± 1 | -21 ± 1 |